Calculated reaction path (electronic energies, gas phase; ±0.03 eV)

C/C(=C\S)C(C)(O)C(C)C → C=C(/C(C)=C/S)C(C)C.O (loss of water)

Start (Å)
C 1.86 -1.14 0.67
C 0.37 -1.08 0.53
C -0.39 -2.18 0.52
S 0.28 -3.80 0.71
C -0.27 0.30 0.44
C 0.20 1.15 1.62
O -1.70 0.21 0.47
C 0.07 0.97 -0.91
C -0.52 2.37 -1.03
C -0.39 0.12 -2.09
H 2.24 -2.09 0.30
H 2.17 -1.05 1.72
H 2.35 -0.34 0.12
H -1.46 -2.12 0.40
H -0.81 -4.45 0.32
H -0.36 2.08 1.67
H 0.03 0.60 2.56
H 1.26 1.38 1.55
H -1.95 -0.08 1.35
H 1.16 1.05 -0.95
H -0.15 3.05 -0.25
H -0.24 2.80 -1.99
H -1.60 2.34 -0.97
H -1.47 -0.02 -2.06
H -0.14 0.61 -3.03
H 0.07 -0.87 -2.08

Saddle point (Å), 3.04 eV above the start
C 1.92 -1.27 0.99
C 0.48 -1.04 0.62
C -0.38 -2.05 0.44
S 0.06 -3.74 0.66
C 0.13 0.39 0.42
C 0.26 1.26 1.55
O -1.87 0.49 0.62
C 0.23 0.93 -0.99
C -0.30 2.36 -1.13
C -0.41 0.03 -2.04
H 2.22 -2.30 0.81
H 2.10 -1.03 2.04
H 2.58 -0.62 0.40
H -1.40 -1.86 0.15
H -1.14 -4.23 0.34
H -1.05 1.13 1.45
H 0.61 0.82 2.47
H 0.55 2.29 1.38
H -2.25 -0.27 1.08
H 1.31 0.95 -1.17
H 0.21 3.07 -0.49
H -0.16 2.69 -2.16
H -1.37 2.38 -0.91
H -1.48 -0.04 -1.85
H -0.26 0.46 -3.03
H 0.01 -0.97 -2.03

Product (Å), +0.39 eV from the start
C 2.15 -1.41 0.17
C 0.75 -1.07 0.58
C -0.14 -1.99 0.98
S 0.26 -3.69 1.18
C 0.33 0.36 0.53
C -0.29 0.91 1.58
O -3.02 -0.27 0.21
C 0.62 1.11 -0.75
C 0.19 2.56 -0.73
C -0.00 0.38 -1.94
H 2.28 -2.49 0.07
H 2.87 -1.05 0.91
H 2.41 -0.96 -0.79
H -1.15 -1.72 1.23
H -1.00 -4.13 1.18
H -2.23 0.21 0.50
H -0.44 0.35 2.49
H -0.62 1.94 1.57
H -3.75 0.29 0.47
H 1.71 1.09 -0.89
H 0.64 3.11 0.09
H 0.48 3.05 -1.66
H -0.90 2.64 -0.64
H -1.09 0.36 -1.85
H 0.25 0.89 -2.88
H 0.34 -0.65 -2.01

Changing bonds at start, saddle and product (Å; atoms numbered as listed): C5-O7 1.43, 2.01, 3.42; C6-H16 1.09, 1.33, 2.34; O7-H16 2.59, 1.32, 0.96


CC1=C([SiH3])C2=CC2OC1 → C=C(C)C([SiH3])=C=CC=O

Start (Å)
C 1.99 0.56 0.69
C 0.67 0.38 0.02
C -0.32 -0.44 0.46
Si -0.25 -1.54 1.96
C -1.42 -0.39 -0.47
C -2.42 0.24 -1.06
C -1.29 -0.22 -1.93
O -0.23 0.62 -2.30
C 0.39 1.27 -1.18
H 2.80 0.26 0.01
H 2.16 1.61 0.95
H 2.08 -0.03 1.60
H 0.20 -0.78 3.15
H -1.61 -2.06 2.21
H 0.67 -2.67 1.76
H -3.26 0.90 -0.93
H -1.38 -1.04 -2.64
H 1.32 1.68 -1.57
H -0.23 2.10 -0.85

Saddle point (Å), 0.89 eV above the start
C 2.07 0.36 0.56
C 0.66 0.63 0.10
C -0.43 -0.09 0.59
Si -0.32 -1.41 1.92
C -1.62 0.07 -0.08
C -2.38 0.22 -1.14
C -1.22 -0.31 -1.87
O -0.29 0.49 -2.30
C 0.41 1.47 -1.01
H 2.75 0.41 -0.29
H 2.40 1.09 1.30
H 2.18 -0.64 1.00
H 0.22 -0.83 3.16
H -1.67 -1.96 2.15
H 0.58 -2.50 1.48
H -3.27 0.78 -1.37
H -1.02 -1.37 -1.86
H 1.27 1.90 -1.52
H -0.44 2.13 -0.95

Product (Å), -1.40 eV from the start
C 2.21 0.28 1.04
C 1.01 0.87 0.37
C -0.22 0.02 0.37
Si -0.63 -1.14 1.78
C -1.08 0.06 -0.62
C -1.93 0.01 -1.62
C -1.75 -0.98 -2.70
O -2.49 -1.07 -3.65
C 1.01 2.09 -0.16
H 3.05 0.97 1.00
H 2.01 0.05 2.09
H 2.51 -0.66 0.56
H -0.59 -0.39 3.06
H -1.97 -1.69 1.55
H 0.37 -2.22 1.84
H -2.78 0.68 -1.69
H -0.88 -1.65 -2.58
H 1.90 2.70 -0.15
H 0.12 2.51 -0.62

Changing bonds at start, saddle and product (Å; atoms numbered as listed): C5-C7 1.47, 1.87, 2.42; O8-C9 1.43, 1.77, 5.87